Computed reactions and their energies (electronic energies, gas phase; products apart; closed-shell steps only)

{
 "reactant": "C=C[C@@H]1C[C@@H]1c1ccccc1",
 "reactions_kcal_mol": [
  {
   "product": "C=CCC(=C)c1ccccc1",
   "reaction_energy": -6.3,
   "error": 0.4
  },
  {
   "product": "C=C/C=C(/C)c1ccccc1",
   "reaction_energy": -11.9,
   "error": 0.4
  },
  {
   "product": "C=C=CC(C)c1ccccc1",
   "reaction_energy": 5.0,
   "error": 0.4
  },
  {
   "product": "C[C@H]1[C@@H]2C[C@]12c1ccccc1",
   "reaction_energy": 14.2,
   "error": 0.4
  }
 ]
}


{
 "reactant": "FC(F)(F)/C=C\\[C@@H]1C[C@@H]1c1ccco1",
 "reactions_kcal_mol": [
  {
   "product": "FC(F)(F)C=C=CCCc1ccco1",
   "reaction_energy": 5.5,
   "error": 1.0
  }
 ]
}


{
 "reactant": "C=C/C=C\\[C@@H]1C[C@@H]1CCl",
 "reactions_kcal_mol": [
  {
   "product": "C=C=C/C=C\\CCCCl",
   "reaction_energy": 4.1,
   "error": 0.6
  }
 ]
}


{
 "reactant": "CC(=O)O[C@@H]1C[C@H]1/C=C\\Br",
 "reactions_kcal_mol": [
  {
   "product": "CC(=O)O[C@H]1CC=C[C@H]1Br",
   "reaction_energy": -28.5,
   "error": 0.7,
   "type": "[1,3] shift of a group"
  },
  {
   "product": "C=CC(/C=C\\Br)OC(C)=O",
   "reaction_energy": -4.9,
   "error": 0.7
  },
  {
   "product": "C=C(/C=C\\CBr)OC(C)=O",
   "reaction_energy": -9.4,
   "error": 0.7
  },
  {
   "product": "Br/C=C\\C1=CC1.CC(=O)O",
   "reaction_energy": 35.6,
   "error": 0.7,
   "type": "loss of acetic acid"
  },
  {
   "product": "CC(=O)C(Br)/C=C/CC=O",
   "reaction_energy": -6.0,
   "error": 0.7
  },
  {
   "product": "CC(=O)CC(C=O)/C=C\\Br",
   "reaction_energy": -7.3,
   "error": 0.7
  }
 ]
}


{
 "reactant": "CC#C[C@@H]1C[C@H]1/C=C/CC",
 "reactions_kcal_mol": [
  {
   "product": "C=C(C#CC)/C=C\\CCC",
   "reaction_energy": -8.3,
   "error": 0.4
  }
 ]
}


{
 "reactant": "C=C[C@@H]1C[C@H]1P(C)C",
 "reactions_kcal_mol": [
  {
   "product": "C=CC(C=C)P(C)C",
   "reaction_energy": -3.7,
   "error": 0.6
  },
  {
   "product": "C=C(/C=C\\C)P(C)C",
   "reaction_energy": -7.3,
   "error": 0.6
  },
  {
   "product": "C=CC/C=C/P(C)C",
   "reaction_energy": -4.8,
   "error": 0.6
  },
  {
   "product": "C=CCCC=P(=C)C",
   "reaction_energy": 30.9,
   "error": 0.6
  }
 ]
}


{
 "reactant": "C=C[C@@H]1C[C@@H]1CO",
 "reactions_kcal_mol": [
  {
   "product": "OCC1CC=CC1",
   "reaction_energy": -24.0,
   "error": 0.3,
   "type": "[1,3] shift of a group"
  },
  {
   "product": "C[C@@H]1OC[C@H]2C[C@H]21",
   "reaction_energy": -14.7,
   "error": 0.3
  },
  {
   "product": "C=CCC(=C)CO",
   "reaction_energy": -7.0,
   "error": 0.3
  },
  {
   "product": "C=CC/C=C/CO",
   "reaction_energy": -6.0,
   "error": 0.3
  },
  {
   "product": "C=CC1CC1=C.O",
   "reaction_energy": 20.7,
   "error": 0.3,
   "type": "loss of water"
  },
  {
   "product": "C/C=C\\C=C\\CO",
   "reaction_energy": -11.6,
   "error": 0.3
  }
 ]
}


{
 "reactant": "C=C[C@@H]1C[C@H]1S(C)(=O)=O",
 "reactions_kcal_mol": [
  {
   "product": "C=CC1CC1S(=C)(=O)O",
   "reaction_energy": 47.8,
   "error": 0.6,
   "type": "[1,3] hydrogen shift"
  },
  {
   "product": "C=CC1CC1=S(C)(=O)O",
   "reaction_energy": 56.0,
   "error": 0.6,
   "type": "[1,3] hydrogen shift"
  },
  {
   "product": "C=C=CCC=S(C)(=O)O",
   "reaction_energy": 53.4,
   "error": 0.6
  }
 ]
}